Calculated relative energies of isomers, kJ/mol (gas phase, electronic energies; best shapes found; machine-learned potential, ±3 kJ/mol)

| isomer | energy |
|---|---|
| CC(=O)C(=C=N)C(C)=O | 0 |
| C=C(O)C(=C=N)C(C)=O | 36 |
| CC(=O)/C(C=N)=C1/CO1 | 106 |

| isomer | energy |
|---|---|
| C=C(CC)C(Br)(C=O)SC | 0 |
| CCC(/C=C/O)=C(/Br)SC | 3 |
| CCC(/C=C\O)=C(\Br)SC | 9 |
| CCC1=C[C@@H](O)[C@]1(Br)SC | 32 |